Isomers, calculated energies in kJ/mol (electronic energies, gas phase; best shapes found; from a machine-learned potential, ±2 kJ/mol)

O[C@@H]1C[C@@H](S)[C@H]2CN12  0
OCC/N=C\CC=S  18
OC(CC=S)N1CC1  56
OC(/C=C\S)N1CC1  61
C1CC(N2CC2)OS1  63
S[C@@H]1C[C@H](N2CC2)O1  93